Calculated reaction energies (gas phase, electronic energies; reactants and products apart; ±0.7 kcal/mol)

N#CC(N)O.O=C1CC=C1S

| product | reaction energy (kcal/mol) |
|---|---|
| N=C([C@H]1CC(=O)C1=S)[C@H](N)O | -13.2 |
| N[C@H](O)/C=N/[C@H]1CC(=O)C1=S | -6.1 |
| N=C([C@H](N)O)[C@@]1(S)C=CC1=O | -10.9 |
| N#C[C@H](N)O[C@H]1CC(=O)[C@@H]1S | -14.6 |
| N[C@H](O)C1=N[C@H]2CC(=C2S)O1 | +42.6 |

CCC=C=S.O[C@]12N[C@H]1[SiH2]2

| product | reaction energy (kcal/mol) |
|---|---|
| CC[C@@H]1[SiH2][C@@H]2N[C@]2(O)C1=S | -75.0 |

CC=C=C(NO)C(C)(O)Cl

| product | reaction energy (kcal/mol) |
|---|---|
| CC=C=C(NO)C(C)=O.Cl | +5.3 |
| C/C=C\C(=N\O)C(C)(O)Cl | -23.1 |
| CC#CC(=N)C(C)(O)Cl.O | -31.1 |
| C=C(Cl)C(=C=CC)NO.O | +19.2 |
| C.C#C/C(=N/O)C(C)(O)Cl | +12.8 |